Calculated reactions, lowest barriers found (gas phase, no zero-point energy; reactants and products apart; closed-shell steps only; machine-learned potential)

CCC[C@H](C)[C@](C)(O)CC

| product | barrier (kJ/mol) | reaction energy (kJ/mol) |
|---|---|---|
| C.CCCC(C)C(=O)CC | 356 ± 2 | 17 ± 2 |

C=C(C)SC/C(O)=C/C

| product | barrier (kJ/mol) | reaction energy (kJ/mol) |
|---|---|---|
| C=C(O)C(C)CC(C)=S | 112 ± 3 | -11 ± 3 |
| CC1C(=O)CSC1(C)C | 170 ± 3 | -121 ± 3 |

O=CC[C@H]([SiH3])C[C@H]1CO1

| product | barrier (kJ/mol) | reaction energy (kJ/mol) |
|---|---|---|
| C=CO.[SiH3]/C=C/C1CO1 | 245 ± 3 | 123 ± 3 |
| C=CCC(CC=O)[SiH2]O | 247 ± 9 | -229 ± 3 |
| CC(=O)CC([SiH3])CC=O | 261 ± 9 | -118 ± 3 |
| O=CCC([SiH3])/C=C/CO | 264 ± 3 | -42 ± 3 |
| O=CCCC([SiH3])CC=O | 269 ± 9 | -88 ± 3 |
| C=C([SiH3])CC1CO1.C=O | 299 ± 3 | 127 ± 3 |

NC(=O)C(CC=O)COC(F)(F)F

| product | barrier (kJ/mol) | reaction energy (kJ/mol) |
|---|---|---|
| N=C(O)C(CC=O)COC(F)(F)F | 200 ± 4 | 61 ± 4 |
| O=C1N[C@H](O)C[C@H]1COC(F)(F)F | 210 ± 4 | -22 ± 4 |
| N=C1O[C@H](O)C[C@@H]1COC(F)(F)F | 227 ± 4 | 47 ± 4 |
| N/C(O)=C(\CC=O)COC(F)(F)F | 305 ± 4 | 96 ± 4 |
| [NH3+]/C([O-])=C(\CC=O)COC(F)(F)F | 339 ± 4 | 160 ± 4 |
| N=C=O.O=CCCCOC(F)(F)F | 367 ± 4 | 79 ± 4 |

O=CCCCB(O)O

| product | barrier (kJ/mol) | reaction energy (kJ/mol) |
|---|---|---|
| OB1CCCC(O)O1 | 124 ± 2 | -26 ± 2 |
| C=C.C=COB(O)O | 175 ± 2 | 29 ± 2 |
| O/C=C/CCB(O)O | 306 ± 2 | 45 ± 2 |
| C=CCB(O)O.C=O | 322 ± 3 | 123 ± 2 |
| CCCB(O)OC=O | 353 ± 2 | -26 ± 2 |
| OB(O)[C@H]1CC[C@@H]1O | 377 ± 2 | 59 ± 2 |
| CCC(C=O)B(O)O | 424 ± 2 | -13 ± 2 |

CC(=S)PCS.O=C1CP1[SiH3]

| product | barrier (kJ/mol) | reaction energy (kJ/mol) |
|---|---|---|
| CC(=S)[PH]1(CS)C(=O)CP1[SiH3] | 46 ± 3 | -33 ± 3 |

C#CC/C(=C/C)C(=O)NC

| product | barrier (kJ/mol) | reaction energy (kJ/mol) |
|---|---|---|
| C#CCC(=C/C)/C(O)=N\C | 198 ± 3 | 53 ± 3 |
| CNC(=O)C1=CC=CC1C | 287 ± 3 | -152 ± 3 |
| C#CCC1(CC)C(=O)N1C | 307 ± 3 | 129 ± 3 |
| C/C=C(\C(=O)NC)C1C=C1 | 309 ± 3 | 82 ± 3 |
| C=C1C/C(=C/C)C(=O)N1C | 320 ± 3 | -157 ± 3 |
| C=C1CC(=C/C)/C(=N/C)O1 | 333 ± 9 | -53 ± 3 |
| C/C=C1/C=C=COC1NC | 387 ± 3 | 182 ± 3 |

C=C(C)/C(O)=C(\C)OCF

| product | barrier (kJ/mol) | reaction energy (kJ/mol) |
|---|---|---|
| CC1=C(O)C(C)(OCF)C1 | 160 ± 3 | 15 ± 3 |
| C=C(OCF)C(O)=C(C)C | 170 ± 3 | 10 ± 3 |
| C=C=C(O)C(=C)C.OCF | 352 ± 3 | 140 ± 3 |
| C=CC.CC(=C=O)OCF | 406 ± 3 | 148 ± 3 |
| C.C=C=C(O)C(=C)OCF | 415 ± 3 | 164 ± 3 |